Computed barriers and reaction energies (electronic energies, gas phase; reactants and products apart; closed-shell steps only)

O/N=C1\N[N:1]([OH:2])[O:3]1 → O/N=C(\N[N:1]=[O:2])[OH:3] (rearrangement): broken N1–O3, O2–H4; formed O3–H4; activation energy 14 ± 2 kcal/mol, energy change -50 ± 1 kcal/mol

O/N=[C:1]1\[NH:2][N:3](O)[O:4]1 → ON=[C:1]=[O:4].O[N:3]=[NH:2] (retro-[2+2] cycloaddition): broken C1–N2, N3–O4; activation energy 16 ± 1 kcal/mol, energy change -32 ± 1 kcal/mol

O/N=C1/O[N:2]([OH:3])[NH:1]1 → O/N=C(/O[N:2]=[O:3])[NH2:1] (rearrangement): broken N1–N2, O3–H4; formed N1–H4; activation energy 31 ± 1 kcal/mol, energy change -43 ± 1 kcal/mol

CCBN[NH2:1].P[N:2]1C(N=S)[CH2:3]1 → CCBN[NH:1][CH2:3]C(N=S)[NH:2]P (two become one): broken N1–H4, N2–C3; formed N1–C3, H4–N2; activation energy 55 ± 2 kcal/mol, energy change -32 ± 2 kcal/mol

C/[C:1](S)=C(/N)[OH:2].CCC(F)(S)[SH:3] → CCC(F)(S)[SH:3].C[CH:1](S)C(N)=[O:2] (exchange): broken O2–H4, S3–H5; formed C1–H5, H4–S3; activation energy 9 ± 1 kcal/mol, energy change -21 ± 1 kcal/mol

FC1CC(N=[C:2]=C=S)=C1[NH2:1] → FC1C/C(=N/[CH:2]=C=S)C1=[NH:1] ([1,5] hydrogen shift): broken N1–H3; formed C2–H3; activation energy 19 ± 2 kcal/mol, energy change -10 ± 2 kcal/mol

FC1CC(N=C=[C:2]=S)=C1[NH2:1] → FC1CC(=[N+]=C=[CH:2][S-])C1=[NH:1] ([1,6] hydrogen shift): broken N1–H3; formed C2–H3; activation energy 32 ± 2 kcal/mol, energy change +7 ± 2 kcal/mol

NC1=C(N=C=C=S)[CH2:1][CH:2]1F → N/C(C(N=C=C=S)=[CH2:1])=[CH:2]\F (ring opening): broken C1–C2; activation energy 35 ± 2 kcal/mol, energy change +4 ± 2 kcal/mol

NC1=C(N=[C:1]=C=S)C[CH:2]1[F:3] → NC1=[CH:2]C/C1=N\[C:1](=C=S)[F:3] ([1,5] shift of a group): broken C2–F3; formed C1–F3; activation energy 69 ± 2 kcal/mol, energy change -6 ± 2 kcal/mol

NC1=C(N=[C:1]=C=S)C[CH:2]1F → NC1=[C:2](F)C/C1=N/[CH:1]=C=S ([1,5] hydrogen shift): broken C2–H3; formed C1–H3; activation energy 74 ± 2 kcal/mol, energy change -7 ± 2 kcal/mol

CC1=NO[C:1]1=[O:2].NC=[C:3]=C(Cl)[OH:4] → CC1=NO[C:1]1([OH:2])/[C:3](=C\N)C(Cl)=[O:4] (addition): broken O4–H5; formed C1–C3, O2–H5; activation energy -4 ± 1 kcal/mol, energy change -53 ± 1 kcal/mol

CC1CCC(=[CH2:1])[N:2]1[C:3](=O)[SH:4] → CC1CCC([CH3:1])=[N:2]1.O=[C:3]=[S:4] (fragmentation): broken N2–C3, S4–H5; formed C1–H5; activation energy 24 ± 1 kcal/mol, energy change -6 ± 1 kcal/mol

C=C1CCC(C)N1C(=[O:1])[SH:2] → C=C1CCC(C)N1C([OH:1])=[S:2] ([1,3] hydrogen shift): broken S2–H3; formed O1–H3; activation energy 28 ± 1 kcal/mol, energy change +1 ± 1 kcal/mol

C=C1CCC(C)[N:1]1[C:2](=O)[SH:3] → C=C1CCC(C)[NH:1]1.O=[C:2]=[S:3] (fragmentation): broken N1–C2, S3–H4; formed N1–H4; activation energy 35 ± 1 kcal/mol, energy change +2 ± 1 kcal/mol

O=C(S)[N:4]1C(=[CH2:1])CC[CH:2]1[CH3:3] → O=C(S)/[N:4]=C(/CC[CH:2]=[CH2:3])[CH3:1] (rearrangement): broken C2–N4, C3–H5; formed C1–H5; activation energy 67 ± 1 kcal/mol, energy change +18 ± 1 kcal/mol